Calculated reaction energies (gas phase, no zero-point energy; reactants and products apart; ±0.02 eV)

{"reactant": "CN.N#CCCF", "reactions_ev": [{"product": "CN.N=C=CCF", "reaction_energy": 1.11, "type": "hydrogen shift, carried by another molecule"}, {"product": "CNC(=N)CCF", "reaction_energy": -0.67, "type": "addition"}, {"product": "CNCCC#N.F", "reaction_energy": -0.36}, {"product": "N=C(CN)CCF", "reaction_energy": -0.32, "type": "addition"}, {"product": "CNN[C]CCF", "reaction_energy": 2.21, "type": "addition"}]}


{"reactant": "C=CO.N#CCc1ccco1", "reactions_ev": [{"product": "N=C(CC=O)Cc1ccco1", "reaction_energy": -0.67, "type": "addition"}, {"product": "N#CCC1=CC(CC=O)CO1", "reaction_energy": -0.64, "type": "addition"}, {"product": "N#CC[C@H]1OC=C[C@@H]1CC=O", "reaction_energy": -0.69, "type": "addition"}]}